Computed reactions, easiest found (electronic energies, gas phase; reactants and products apart; from a machine-learned potential, ±0.6 kcal/mol)

Start: C=CCBr.CC/N=C\ON

| product | barrier (kcal/mol) | reaction energy (kcal/mol) | kind |
|---|---|---|---|
| C/C=N/C(CCCBr)ON | 38 | -23 | addition |
| CC/N=C\ONC(C)CBr | 84 | -21 | addition |


Start: N#CSCS

| product | barrier (kcal/mol) | reaction energy (kcal/mol) | kind |
|---|---|---|---|
| C=S.N=C=S | 33 | 18 |  |
| C=S.N#CS | 43 | 26 |  |
| S=C=NCS | 54 | -3 | [1,3] shift of a group |


Start: OCSCCC(O)Cl

| product | barrier (kcal/mol) | reaction energy (kcal/mol) | kind |
|---|---|---|---|
| Cl.O=CCCSCO | 37 | 13 | loss of hydrogen chloride |
| Cl.O/C=C/CSCO | 49 | 21 | loss of hydrogen chloride |
| C=O.OC(Cl)CCS | 57 | 20 | loss of formaldehyde |
| C=S.OCCC(O)Cl | 80 | 28 |  |
| O.OCSC/C=C/Cl | 81 | 20 | loss of water |